Lowest calculated barriers found (gas phase, no zero-point energy; products apart, ions in contact; closed-shell steps only; from a machine-learned potential, ±0.8 kcal/mol)

# O=C1C2C(=S)C2=CC1(F)F
* O=C1C(F)=CC2=C(SF)C12, barrier 60.9 kcal/mol; reaction energy 13.7 kcal/mol  ([1,5] shift of a group)
* F.O=C1C(F)=CC2=C1C2=S, barrier 62.5 kcal/mol; reaction energy 18.4 kcal/mol  (loss of hydrogen fluoride)

* * *

# C=NC1(Cl)NCCC/C1=N\O
* C=NC1=[NH+]CCC/C1=N\O.[Cl-], barrier 8.6 kcal/mol; reaction energy 0.4 kcal/mol  (dissociation)
* C=N.O/N=C1\CCCN=C1Cl, barrier 63.2 kcal/mol; reaction energy 16.9 kcal/mol
* ON1CNC2(Cl)NCCC=C12, barrier 69.1 kcal/mol; reaction energy 0.5 kcal/mol
* C=N/C(Cl)=C(/CCC=N)NO, barrier 81.5 kcal/mol; reaction energy 20.8 kcal/mol
* C/N=C(Cl)/C(CCC=N)=N/O, barrier 82.4 kcal/mol; reaction energy 6.1 kcal/mol
* C=NC(Cl)(N=C)/C(CC)=N/O, barrier 115.8 kcal/mol; reaction energy 21.7 kcal/mol

* * *

# CCC(Cl)(C=C=O)OP(C)N
* CC/C(=C\C(=O)Cl)OP(C)N, barrier 20.2 kcal/mol; reaction energy -13.8 kcal/mol  ([1,3] shift of a group)
* CCC(=C=C=O)OP(C)N.Cl, barrier 25.1 kcal/mol; reaction energy 19.8 kcal/mol  (loss of hydrogen chloride)
* CCC(O)(Cl)C=C=O.CP=N, barrier 59.6 kcal/mol; reaction energy 46.1 kcal/mol
* CP(N)OC1(Cl)CCC(=O)C1, barrier 65.7 kcal/mol; reaction energy -22.4 kcal/mol
* C=C.CP(N)O/C(Cl)=C\C=O, barrier 68.2 kcal/mol; reaction energy 27.6 kcal/mol  (loss of ethylene)
* CP(N)OC1(Cl)C=C(O)CC1, barrier 72.8 kcal/mol; reaction energy -11.4 kcal/mol

* * *

# COC/C(F)=C(/C)C=N
* CO/C=C(F)/C(C)=C\N, barrier 31.8 kcal/mol; reaction energy 0.9 kcal/mol  ([1,5] hydrogen shift)
* COCC1(F)NC=C1C, barrier 42.9 kcal/mol; reaction energy 15.3 kcal/mol  (ring closure (ring of 4))
* CO[C@@H]1NC=C(C)[C@@H]1F, barrier 66.8 kcal/mol; reaction energy -10.3 kcal/mol
* COC=C=C(C)C=N.F, barrier 77.1 kcal/mol; reaction energy 22.8 kcal/mol  (loss of hydrogen fluoride)